Hydrogen shift, calculated (gas phase, no zero-point energy; closed-shell steps only; ±3 kJ/mol)

(barrier, reaction energy; kJ/mol)
- CC1=[S+][BH2-]CC1Br → C[C@@H]1SBC[C@@H]1Br: 109, -134
- CC1=NNCN=C1F → CC1[N-]NC=[N+]=C1F: 180, +67
- CC1=[NH+]C(=O)C2=NO[BH2-]N21 → CC1=[NH+]C(=O)C2[N-]OBN12: 233, +121
- CN1PCSC1(N)N → CN1[P-]C[SH+]C1(N)N: 249, +246
- C/N=N/C1=C(C)N(N)CN1 → C/N=N/[C-]1[NH+]=CN(N)C1C: 268, +92
- C[C@@H]1CN(O)[C@H](C)C1=O → C[C@@H]1C=[N+](O)[C@H](C)[C@H]1[O-]: 304, +234